Calculated reactions, lowest barriers found (gas phase, electronic energies; relative to separate molecules; machine-learned potential, ±0.8 kcal/mol)

From C#CCC#N.Nc1ccccc1
* N#CCC1=C[C@@H]2C=C[C@H]1C(N)=C2, activation energy 36.1 kcal/mol, reaction energy -10.2 kcal/mol
* C=C(CC#N)C1C=CC=CC1=N, activation energy 37.4 kcal/mol, reaction energy -12.7 kcal/mol
* C#CCC(=N)C1C=CC=CC1=N, activation energy 37.6 kcal/mol, reaction energy 17.9 kcal/mol
* N#CCC1=C[C@]2(N)C=C[C@H]1C=C2, activation energy 39.0 kcal/mol, reaction energy -5.4 kcal/mol
* N#CC/C=C/C1C=CC=CC1=N, activation energy 43.9 kcal/mol, reaction energy -12.4 kcal/mol
* N#CC=C=CC1(N)C=CC=CC1, activation energy 46.5 kcal/mol, reaction energy 8.8 kcal/mol
* C#CCC1=N[C@H]2C=C[C@]1(N)C=C2, activation energy 47.9 kcal/mol, reaction energy 25.1 kcal/mol
* C#CC=C=NC1(N)C=CC=CC1, activation energy 49.2 kcal/mol, reaction energy 35.4 kcal/mol
* C#CC/C=N/C1C=CC=CC1=N, activation energy 58.8 kcal/mol, reaction energy 25.6 kcal/mol
* C=C(CC#N)Nc1ccccc1, activation energy 78.6 kcal/mol, reaction energy -37.9 kcal/mol